Calculated reaction energies (electronic energies, gas phase; machine-learned potential, ±3 kJ/mol)

reaction, reaction energy (kJ/mol)
CC/C(=C\N=O)C(C)N >> CC[C@@]1([C@H](C)N)C=NO1  -12
CC/C(=C\N=O)C(C)N >> C[C@@H](N)[C@@H]1C=NO[C@@H]1C  -96
CC/C(=C\N=O)C(C)N >> CCC(=C=NO)C(C)N  9
CC/C(=C\N=O)C(C)N >> C[C@@H](N)[C@@H]1C=NOCC1  -76
CC/C(=C\N=O)C(C)N >> CCC(/C=N/O)=C(\C)N  -96